[R]c1ccncn1: computed barriers for 11 substituents R (gas phase, no zero-point energy; closed-shell steps only; lowest routes found; machine-learned potential, ±2 kJ/mol)

R = bromo: Brc1ccncn1 → BrC1=C=CN=CN1

barrier, reaction energy (kJ/mol)
- trifluoromethyl  524  +240
- mercapto  521  +238
- ethyl  516  +243
- fluoro  529  +243
- methoxy  535  +229
- bromo  528  +240
- H  514  +247
- chloro  530  +242
- methyl  515  +245
- hydroxymethyl  517  +232
- amino  500  +239